Calculated relative energies of isomers, kcal/mol (gas phase, electronic energies; best shapes found; machine-learned potential)

C1=CC2C=COC2=C1  0.0
C=C=Cc1ccco1  0.4 ± 0.3
C#C/C=C1\CC=CO1  15.3 ± 0.3
C=C=C=C=C/C=C\O  39.5 ± 0.4
C=C1C=C=CC1C=O  52.9 ± 2.0
C=C1C=C2C=CC1O2  61.7 ± 0.3

C[C@@H]1CC=C([C@@H](C)O)N1  0.0
C[C@@H]1C=C(C[C@@H](C)N)O1  25.7 ± 0.6
C[C@@H](O)C#CC[C@@H](C)N  27.9 ± 0.6
C[C@@H](N)C/C=C1/O[C@@H]1C  33.3 ± 0.6

C=C(F)C(C)=C=CC  0.0
C/C=C1\C\C1=C(/C)F  14.4 ± 0.6
C=C1C/C1=C(\F)CC  16.6 ± 0.6
C=C(F)C1=C(CC)C1  18.0 ± 0.6
C/C(F)=C1/CC12CC2  22.1 ± 0.6
CCC1=CC/1=C(\C)F  26.3 ± 0.6

CC#CC1=NC[C@@H](C)[C@@H]1S  0.0
CC#C[C@@]12NC[C@@H](C)[C@@H]1S2  4.0 ± 0.7
CC1=C=C2NC[C@@H](C)[C@@H]2S1  10.3 ± 0.7
CC#C/C(C=S)=N/CCC  24.0 ± 0.7
C=C[C@H](S)[C@H](C#CC)N=C  27.7 ± 0.7

CC(=O)OC1C=CCCO1  0.0
O=C1CC(CCCO)=CO1  2.2 ± 0.4
CC(=O)O/C=C1/CCCO1  5.5 ± 0.4
CC(=O)O/C=C\C1CCO1  27.0 ± 0.4
CC(=O)OC=C=CCCO  32.3 ± 0.4

O=[N+]([O-])C=C=Cc1ccccc1  0.0
O=NOC=C=Cc1ccccc1  1.6 ± 0.8
[O-]/[N+](O)=C/C#Cc1ccccc1  7.5 ± 0.8
[O-][N+](O)=C=C=Cc1ccccc1  27.6 ± 0.8

C/C(C=S)=C\S  0.0
CS/C=C\C=S  5.4 ± 0.4
CSC=C=CS  22.6 ± 0.4
C#CC(S)SC  28.6 ± 0.4
CSCC1=CS1  41.8 ± 0.4

C=C1C=CCC1  0.0
C=C/C=C\C=C  15.6 ± 0.2
C=C=CC(=C)C  27.1 ± 0.2
C#C/C=C/CC  30.9 ± 0.2
C=C=CCC=C  34.2 ± 0.2
C=C=CC1CC1  39.1 ± 0.2

CC(=O)/C(C)=N/SN=C(Br)Br  0.0
C/C(CC=O)=N\SN=C(Br)Br  8.3 ± 0.8
C/C(=N\SN=C(Br)Br)C1CO1  29.5 ± 0.8
C/C(NSN=C(Br)Br)=C1/CO1  43.6 ± 0.8

CO/C=C1/C[C@@H]2C[C@H]12  0.0
C=CCC=C=COC  0.1 ± 0.3
C#CC(CC=C)OC  2.1 ± 0.3